Calculated relative energies of isomers, kcal/mol (gas phase, electronic energies; best shapes found; from a machine-learned potential, ±0.4 kcal/mol)

isomer,energy
CCOC(=C=O)C(C)=O,0.0
CCOC1=C(O)CC1=O,2.0
C=C(O)C(=C=O)OCC,16.6
C=C1OC(O)=C1OCC,33.3

isomer,energy
C=NN(C)CC=N,0.0
C=NN1CC(N)C1,4.3
[CH]NN1CC(N)C1,46.7
C=NN1[CH-]C([NH3+])C1,78.3